Lowest calculated barriers found (gas phase, electronic energies; relative to separate molecules; products apart, ions in contact; closed-shell steps only)

CC(C)c1cccc([O-])c1
1. CC(C)c1[c-]c(O)ccc1; Ea = 54.9 ± 0.4 kcal/mol; reaction energy 35.3 ± 0.4 kcal/mol  ([1,3] hydrogen shift)
2. CC(C)c1cc[c-]c(O)c1; Ea = 56.8 ± 0.4 kcal/mol; reaction energy 38.2 ± 0.4 kcal/mol  ([1,3] hydrogen shift)
3. [CH2-]C(C)c1cccc(O)c1; Ea = 93.1 ± 0.5 kcal/mol; reaction energy 56.3 ± 0.5 kcal/mol  (hydrogen shift)
4. CC(C)c1[c-]ccc(O)c1; Ea = 147.8 ± 2.1 kcal/mol; reaction energy 48.8 ± 0.4 kcal/mol  ([1,5] hydrogen shift)
5. CC(C)C1=CC=C/C1=C\[O-]; Ea = 151.6 ± 0.4 kcal/mol; reaction energy 11.2 ± 0.4 kcal/mol

---

C/C(CO)=C(/O)Br
1. C=C(C)C(=O)Br.O; Ea = 25.7 ± 0.5 kcal/mol; reaction energy -7.5 ± 0.5 kcal/mol  (loss of water)
2. C/C=C(\O)Br.C=O; Ea = 73.7 ± 0.5 kcal/mol; reaction energy 21.1 ± 0.5 kcal/mol  (loss of formaldehyde)

---

CC/C=C\C=N.CC1=C2CC2N1
1. CC[C@H]1C=CN[C@]2(C)N[C@H]3C[C@]132; Ea = 8.1 ± 0.8 kcal/mol; reaction energy -83.4 ± 0.8 kcal/mol  ([4+2] cycloaddition)

---

NC(O)F.P=CC12C=C1N2
1. NC(F)OC1=[NH+][C-](C=P)C1; Ea = 28.1 ± 0.7 kcal/mol; reaction energy -41.0 ± 2.1 kcal/mol

---

C=C(C)SCBr
1. [CH2-]/[S+]=C(/C)CBr; Ea = 41.6 ± 0.4 kcal/mol; reaction energy 28.9 ± 0.4 kcal/mol  ([1,4] shift of a group)
2. C#CC.SCBr; Ea = 85.2 ± 0.4 kcal/mol; reaction energy 37.2 ± 0.4 kcal/mol

---

NC1(/N=N/O)CCCO1
1. N#N.NC1=CCCO1.O; Ea = 25.3 ± 0.8 kcal/mol; reaction energy -52.7 ± 0.6 kcal/mol
2. NC1(NN=O)CCCO1; Ea = 35.4 ± 0.6 kcal/mol; reaction energy -0.2 ± 0.6 kcal/mol  ([1,3] hydrogen shift)
3. N=C(CCCO)/N=N/O; Ea = 56.8 ± 0.6 kcal/mol; reaction energy 10.8 ± 0.6 kcal/mol
4. N/C(CCCO)=N/N=O; Ea = 61.9 ± 0.6 kcal/mol; reaction energy 6.4 ± 0.6 kcal/mol

---

C=NC(CC)C(=C)SC
1. C#N.CC/C=C(/C)SC; Ea = 43.8 ± 0.6 kcal/mol; reaction energy 0.0 ± 0.6 kcal/mol  (loss of hydrogen cyanide)
2. C=C.C=C(/C=N/C)SC; Ea = 53.3 ± 0.6 kcal/mol; reaction energy 21.9 ± 0.6 kcal/mol  (loss of ethylene)
3. CCC1=NCCC1SC; Ea = 67.7 ± 0.6 kcal/mol; reaction energy -26.4 ± 0.6 kcal/mol
4. C#CSC.CC/C=N/C; Ea = 71.1 ± 0.7 kcal/mol; reaction energy 35.5 ± 0.6 kcal/mol
5. C=NC(CC)/C(C)=[S+]/[CH2-]; Ea = 82.1 ± 2.1 kcal/mol; reaction energy 29.6 ± 0.6 kcal/mol  ([1,4] hydrogen shift)
6. C=N[C@H]1CCC[C@@H]1SC; Ea = 102.1 ± 0.6 kcal/mol; reaction energy -15.6 ± 0.6 kcal/mol

---

CCC(CN=O)C(=O)O
1. CCC1C=NOC1(O)O; Ea = 39.2 ± 0.6 kcal/mol; reaction energy -10.0 ± 0.6 kcal/mol
2. C/C=C/C(=O)O.C=NO; Ea = 47.0 ± 0.6 kcal/mol; reaction energy 6.8 ± 0.6 kcal/mol
3. C/C=C\C(=O)O.C=NO; Ea = 50.2 ± 2.1 kcal/mol; reaction energy 8.5 ± 0.6 kcal/mol
4. CCCCN=O.O=C=O; Ea = 75.8 ± 0.6 kcal/mol; reaction energy -6.1 ± 0.6 kcal/mol  (loss of carbon dioxide)
5. CCC(=C=O)CN=O.O; Ea = 79.2 ± 0.6 kcal/mol; reaction energy 36.7 ± 0.6 kcal/mol  (loss of water)

---

O=C(O)Cc1cccc([O-])c1
1. O=C(O)Cc1[c-]c(O)ccc1; Ea = 55.1 ± 0.4 kcal/mol; reaction energy 35.4 ± 0.4 kcal/mol  ([1,3] hydrogen shift)
2. O=C(O)Cc1cc[c-]c(O)c1; Ea = 57.1 ± 0.4 kcal/mol; reaction energy 38.5 ± 0.5 kcal/mol  ([1,3] hydrogen shift)
3. Cc1cccc([O-])c1.O=C=O; Ea = 66.7 ± 0.5 kcal/mol; reaction energy -3.2 ± 0.4 kcal/mol  (loss of carbon dioxide)

---

COC(Br)/C(=C\[SiH3])SC
1. Br.CO/C=C(/C=[SiH2])SC; Ea = 43.4 ± 0.7 kcal/mol; reaction energy 38.9 ± 0.7 kcal/mol  (loss of hydrogen bromide)
2. CBr.CS/C(C=O)=C/[SiH3]; Ea = 67.0 ± 0.7 kcal/mol; reaction energy 7.0 ± 0.6 kcal/mol  (loss of bromomethane)
3. C.CSC1=C[SiH2]OC1Br; Ea = 71.1 ± 0.6 kcal/mol; reaction energy -37.8 ± 0.6 kcal/mol  (loss of methane)
4. CS[C@](Br)(C=O)[C@@H](C)[SiH3]; Ea = 74.8 ± 0.6 kcal/mol; reaction energy -12.9 ± 0.6 kcal/mol

---

C=C/C=C1\C=CC=[O+]1
1. C#C.C=C1C=CC=[O+]1; Ea = 70.9 ± 0.4 kcal/mol; reaction energy 49.8 ± 0.3 kcal/mol  (loss of acetylene)
2. C=CC#C/C=C\C=[OH+]; Ea = 100.6 ± 0.5 kcal/mol; reaction energy 36.1 ± 0.4 kcal/mol

---

COCc1cccc([O-])c1
1. COCc1cc[c-]c(O)c1; Ea = 56.7 ± 0.4 kcal/mol; reaction energy 38.1 ± 0.4 kcal/mol  ([1,3] hydrogen shift)
2. COCc1[c-]c(O)ccc1; Ea = 57.1 ± 0.4 kcal/mol; reaction energy 38.0 ± 0.4 kcal/mol  ([1,3] hydrogen shift)
3. COCC1=CC(=O)C[C-]=C1; Ea = 78.8 ± 0.4 kcal/mol; reaction energy 58.9 ± 0.4 kcal/mol  ([1,2] hydrogen shift)
4. COc1cccc(C[O-])c1; Ea = 97.8 ± 0.4 kcal/mol; reaction energy 23.3 ± 0.4 kcal/mol  (shift of a group)
5. CO[CH-]c1cccc(O)c1; Ea = 119.2 ± 0.5 kcal/mol; reaction energy 34.0 ± 0.4 kcal/mol  ([1,5] hydrogen shift)
6. COCc1c[c-]cc(O)c1; Ea = 148.2 ± 0.4 kcal/mol; reaction energy 51.4 ± 0.4 kcal/mol  ([1,4] hydrogen shift)